Loss of methylamine, calculated barrier and reaction energy (gas phase, no zero-point energy; products apart; closed-shell steps only; ±0.6 kcal/mol)

barrier, reaction energy in kcal/mol
CNOC(C)C(=O)OC → CN.COC(=O)C(C)=O: 56, -24
CN[C@H](O)[C@@](C)(CO)NC → CN.CNC(C)(C=O)CO: 34, 11
CCN(/C=N/C)C(N)OC → CCN(C=O)/C=N/C.CN: 76, -4
COC(C)(N)CC(C)=S → CC(=O)CC(C)=S.CN: 74, 6
CN[C@H](NS)[C@@H](C)F → C/C(F)=C\NS.CN: 74, 23
CNN[C@]1(NC)C[C@H]1F → CN.CN/N=C1\CC1F: 54, 22